Calculated reactions, lowest barriers found (electronic energies, gas phase; reactants and products apart)

reaction, barrier, reaction energy (eV)
C=COC=O.CB(N)C(=N)O >> C=COC(O)NC(=O)B(C)N  1.22 ± 0.03  -0.60 ± 0.03
C=COC=O.CB(N)C(=N)O >> CB(N)C(=O)NC(C)OC=O  1.49 ± 0.03  -1.55 ± 0.03
C=COC=O.CB(N)C(=N)O >> C=COC(O)OC(=N)B(C)N  1.83 ± 0.03  0.07 ± 0.03
C=COC=O.CB(N)C(=N)O >> C=COC(C)OB(N)C(=N)O  1.92 ± 0.03  -1.22 ± 0.03
C=COC=O.CB(N)C(=N)O >> CB(N)C(=N)OC(C)OC=O  2.17 ± 0.03  -1.04 ± 0.03
CCC(C)(O)N(C)COC >> C=C(CC)N(C)COC.O  2.24 ± 0.03  0.61 ± 0.03
CCC(C)(O)N(C)COC >> C.CCC(=O)N(C)COC  3.25 ± 0.03  -0.28 ± 0.03
CCC(C)(O)N(C)COC >> COCN(C)CC(C)(C)O  5.14 ± 0.03  0.03 ± 0.03
CCC(=C=O)C(C)F >> C/C=C(\CC)C(=O)F  1.80 ± 0.02  -0.89 ± 0.02
CCC(=C=O)C(C)F >> C=CC(=C=O)CC.F  2.30 ± 0.02  0.54 ± 0.02
CCC(=C=O)C(C)F >> CC[C@]1(C=O)C[C@@H]1F  3.14 ± 0.09  0.39 ± 0.02
CCC(=C=O)C(C)F >> C[C@H](F)[C@H]1C(=O)[C@H]1C  3.16 ± 0.02  0.89 ± 0.02
CCC(=C=O)C(C)F >> C=C.CC(F)C#CO  3.16 ± 0.02  2.58 ± 0.02
CCC(=C=O)C(C)F >> C=CF.CCC#CO  3.23 ± 0.02  2.51 ± 0.02
CCC(=C=O)C(C)F >> C=C(C(C)=O)C(C)F  3.61 ± 0.03  -0.33 ± 0.02
C=C/C(=C\Cl)N=O >> C=CC1=NOC1Cl  1.17 ± 0.02  -0.26 ± 0.02
C=C/C(=C\Cl)N=O >> O=NC1=CCC1Cl  2.17 ± 0.02  0.30 ± 0.09